Calculated relative energies of isomers, eV (gas phase, electronic energies; best shapes found; machine-learned potential, ±0.03 eV)

[N-]=[N+]=N[C@H]1C[C@H](S)CO1 < [N-]=[N+]=NCC(S)CC=O < N=N/N=C1/CC(S)CO1
0.00, 0.20, 0.25

CC1=C(F)S[C@H](C)[C@@H]1N < C[C@H]1[C@@H](N)[C@@]1(C)C(F)=S < C=CC(N)/C(C)=C(/F)S
0.00, 0.80, 0.96

CC1CC=C(CCl)CC1 < C[C@H]1CC=CC[C@@H]1CCl < ClCC1=CCCCCC1 < C=C1CC[C@H](CCl)[C@@H]1C < ClCC1CC=CCCC1 < C=CCCC(C=C)CCl ≈ C=C[C@]1(CCl)CC[C@H]1C
0.00, 0.07, 0.24, 0.29, 0.47, 1.17, 1.17

C=C[C@H](CF)C[C@@H]1CCNC1=O < C=C[C@H](CF)C[C@H](C=C)C(N)=O < C=C[C@H](CF)C[C@H](C=C)C(=N)O
0.00, 0.62, 1.12